Lowest calculated barriers found (electronic energies, gas phase; machine-learned potential)

O=N/C(O[SiH3])=C1\CO1

| product | barrier (kcal/mol) | reaction energy (kcal/mol) | kind |
|---|---|---|---|
| O=C1CON=C1O[SiH3] | 19.8 ± 0.6 | -54.1 ± 0.6 | [1,5] shift of a group |
| C1OC1C1=NO[SiH2]O1 | 51.9 ± 0.6 | -66.5 ± 0.6 |  |
| O=C/C=C(\N=O)O[SiH3] | 68.5 ± 2.1 | -30.8 ± 0.6 |  |